Lowest calculated barriers found (gas phase, electronic energies; relative to separate molecules; products apart, ions in contact)

# N#CN1NO1

| product | barrier (eV) | reaction energy (eV) | kind |
|---|---|---|---|
| N#C/N=[NH+]\[O-] | 0.91 ± 0.09 | -2.29 ± 0.02 | ring opening |

# C=C(P)CCO.N#COCN1NO1

| product | barrier (eV) | reaction energy (eV) | kind |
|---|---|---|---|
| OCCC(=P)C/N=C/OCN1NO1 | 1.49 ± 0.04 | -0.89 ± 0.04 | addition |

# CO[C@@](C)([O-])C[C@@H]1CO1

| product | barrier (eV) | reaction energy (eV) | kind |
|---|---|---|---|
| CO[C@]1(C)C[C@@H](C[O-])O1 | 0.85 ± 0.02 | 0.23 ± 0.02 |  |
| C=CC[O-].COC(C)=O | 1.02 ± 0.02 | 0.00 ± 0.02 |  |
| CO[C@]1(C)C[C@@H]([O-])CO1 | 1.13 ± 0.02 | -0.41 ± 0.02 | [1,5] shift of a group |
| COC(C)(O)/C=C/C[O-] | 1.84 ± 0.02 | 0.12 ± 0.02 |  |
| [CH2-][C@](O)(C[C@@H]1CO1)OC | 2.14 ± 0.02 | 1.55 ± 0.02 | [1,3] hydrogen shift |
| COC1(C)C[CH-]OCO1 | 2.77 ± 0.03 | 1.18 ± 0.02 | [1,4] shift of a group |

# COC(O)(Cl)Cl

| product | barrier (eV) | reaction energy (eV) | kind |
|---|---|---|---|
| COC(=O)Cl.Cl | 1.03 ± 0.02 | -0.41 ± 0.02 | loss of hydrogen chloride |
| CO.O=C(Cl)Cl | 1.89 ± 0.02 | 0.28 ± 0.02 | loss of methanol |
| CCl.O=C(O)Cl | 2.64 ± 0.02 | -0.53 ± 0.02 | loss of chloromethane |
| C=O.O=C(Cl)Cl.[H][H] | 3.11 ± 0.02 | 1.54 ± 0.02 |  |

# CC(=O)C(C)O.ClC1=NC1(Cl)Cl

| product | barrier (eV) | reaction energy (eV) | kind |
|---|---|---|---|
| CC(=O)C(C)OC1=NC1(Cl)Cl.Cl | 1.62 ± 0.04 | -0.24 ± 0.04 |  |
| CC(=O)[C@@H](C)O[C@@]1(Cl)NC1(Cl)Cl | 1.89 ± 0.04 | -0.84 ± 0.04 | addition |

# COC(S)(Cl)CN

| product | barrier (eV) | reaction energy (eV) | kind |
|---|---|---|---|
| COC(=S)CN.Cl | 1.13 ± 0.02 | 0.19 ± 0.02 | loss of hydrogen chloride |
| CO/C(S)=C\N.Cl | 1.84 ± 0.02 | 0.68 ± 0.02 | loss of hydrogen chloride |
| CO.NCC(=S)Cl | 1.87 ± 0.02 | 0.75 ± 0.02 | loss of methanol |
| CCl.NCC(=O)S | 2.92 ± 0.02 | -0.10 ± 0.02 | loss of chloromethane |
| CS.NCC(=O)Cl | 2.99 ± 0.02 | -0.14 ± 0.02 | loss of methanethiol |
| CO.N/C=C(/S)Cl | 3.49 ± 0.02 | 0.67 ± 0.02 | loss of methanol |

# C=C/C(=C/C)OC(N)=S

| product | barrier (eV) | reaction energy (eV) | kind |
|---|---|---|---|
| C=C/C(=C/C)OC(=N)S | 1.96 ± 0.03 | 0.54 ± 0.03 | [1,3] hydrogen shift |
| CC1CC=C1OC(N)=S | 2.10 ± 0.03 | 0.44 ± 0.03 | ring closure (ring of 4) |
| C=CC(=O)CC.N=C=S | 2.12 ± 0.03 | 0.28 ± 0.03 |  |
| C=C/C(O)=C/C.N=C=S | 2.33 ± 0.03 | 0.65 ± 0.03 |  |
| C[C@@H]1S[C@@]2(N)CC=C1O2 | 2.67 ± 0.03 | 1.41 ± 0.03 |  |
| C/C=C1\OC(=S)NC1C | 3.06 ± 0.03 | -0.58 ± 0.03 |  |

# C[C@@H]1[C@H](O)N2C(=C=S)N12

| product | barrier (eV) | reaction energy (eV) | kind |
|---|---|---|---|
| C[C@H]1[N-]C(C#[S+])=N[C@H]1O | 0.41 ± 0.09 | -1.15 ± 0.09 | ring opening |
| CC(C=O)N1N=C1C=S | 1.31 ± 0.03 | -0.76 ± 0.03 |  |
| C=CC(O)N1N=C1C=S | 1.79 ± 0.03 | -0.37 ± 0.03 |  |